Loss of ketene, calculated barrier and reaction energy (electronic energies, gas phase; products apart; closed-shell steps only)

(barrier, reaction energy; kcal/mol)
C#CONC(C)C=O | C=C=O.CC(=N)C=O | 13.3 ± 0.6 | -61.0 ± 0.6
C#COC(C)=C=CO | C=C=C=CO.C=C=O | 39.8 ± 0.4 | -9.0 ± 0.3
C=COCN1CSC(C)C1 | C=C=O.CC1CN(C)CS1 | 54.1 ± 0.7 | +6.7 ± 0.7
CCO/C(=N/C)C(C)=O | C=C=O.CCO/C=N/C | 85.6 ± 0.6 | +25.5 ± 0.6
C=C(O)[C@](C)(OC)[C@H](C)Cl | C=C=O.CO[C@H](C)[C@H](C)Cl | 95.2 ± 0.7 | +17.0 ± 0.7